Computed barriers and reaction energies (electronic energies, gas phase; relative to the pair in contact; products in contact; from a machine-learned potential)

CC[CH:1]=[CH2:2].[CH2:3]=[NH2+:4] → CC[CH:1]1[CH2:2][CH2:3][NH2+:4]1 ([2+2] cycloaddition): formed C1-N4, C2-C3; barrier 48 ± 2 kJ/mol   reaction energy -110 ± 2 kJ/mol

CC[CH:1]=[CH2:2].[NH2+]=[CH2:3] → CC[CH2:1][CH2:2][CH:3]=[NH2+] (addition): broken C3-H4; formed C1-H4, C2-C3; barrier 55 ± 2 kJ/mol   reaction energy -131 ± 2 kJ/mol

---

C=[N+]([O-])[O-:2].CS(=O)(=O)[CH2:1]C(=O)F → C=[N+]([O-])[OH:2].CS(=O)([O-])=[CH:1]C(=O)F (hydrogen transfer between molecules): broken C1-H3; formed H3-O2; barrier 34 ± 4 kJ/mol   reaction energy 17 ± 4 kJ/mol

C[S:3](=O)(=O)[CH2:1][C:2](=O)F.[O-][N+]([O-])=[CH2:4] → C[S:3](=O)(=O)[C:2]([O-])(F)[CH2:1][CH2:4][N+](=O)[O-] (two become one): broken C1-S3; formed C1-C4, C2-S3; barrier 137 ± 4 kJ/mol   reaction energy -59 ± 4 kJ/mol

C=[N+]([O-])[O-:4].CS(=O)(=O)[CH2:1][C:2](=O)[F:3] → C=[N+]([O-])[O:4][CH2:1]S(C)(=O)=O.[F-:3].[O+]#[C-:2] (loss of fluoride): broken C1-C2, C2-F3; formed C1-O4; barrier 280 ± 4 kJ/mol   reaction energy 129 ± 4 kJ/mol

---

CS[C:1](=O)CN(C)C.[O-][N+]([O-])=[CH2:2] → CS[C:1]([O-])(CN(C)C)[CH2:2][N+](=O)[O-] (addition): formed C1-C2; barrier 37 ± 4 kJ/mol   reaction energy -23 ± 4 kJ/mol

C=[N+]([O-])[O-:3].CN(C)C[C:1](=O)[S:2]C → C=[N+]([O-])[O:3][C:1](=O)CN(C)C.C[S-:2] (substitution at carbon): broken C1-S2; formed C1-O3; barrier 77 ± 4 kJ/mol   reaction energy 43 ± 4 kJ/mol

C=[N+:2]([O-])[O-:3].CN(C)CC(=O)[S:1]C → C=[N:2][O-].CN(C)CC(=O)[S:1](C)=[O:3] (substitution at oxygen): broken N2-O3; formed S1-O3; barrier 239 ± 4 kJ/mol   reaction energy 46 ± 4 kJ/mol

CSC(=O)C[N:1](C)[CH3:2].[O-][N+]([O-])=[CH2:3] → CSC(=O)C[N:1](C)[CH2:3][N+](=O)[O-].[CH3-:2] (substitution at nitrogen): broken N1-C2; formed N1-C3; barrier 308 ± 9 kJ/mol   reaction energy 240 ± 9 kJ/mol